Easiest reactions found, calculated (gas phase, electronic energies; products apart; from a machine-learned potential, ±0.6 kcal/mol)

**N=C=CC#CCCO**

| product | reaction energy (kcal/mol) | barrier (kcal/mol) | kind |
|---|---|---|---|
| C=C=CC=C=N.C=O | +21.4 | 48.7 | loss of formaldehyde |
| N#CC=C=CCCO | -21.9 | 59.3 | [1,5] hydrogen shift |
| N[C]C=C=C=CCO | +34.7 | 60.3 | [1,6] hydrogen shift |
| C=CC#CC=C=N.O | +10.9 | 67.9 | loss of water |
| N=C=C/C=C1\CCO1 | -5.3 | 80.9 |  |